Retro-[4+2] cycloaddition, calculated reaction energy and barrier (gas phase, electronic energies; products apart; closed-shell steps only; from a machine-learned potential, ±0.03 eV)

(reaction energy, barrier; eV)
- C=NC1(F)OC(OC)=C=CS1 → C#CC(=O)OC.C=NC(F)=S: -0.36, 0.70
- C=NC1(F)OC(OC)=C=CS1 → C=NC(=O)F.COC#CC=S: 0.21, 1.28
- CC1(C)OC=C(S)CS1 → C=C(S)C=O.CC(C)=S: 0.98, 1.54
- C=CPC1COC(N)=CS1 → C=CPC=C.NC(=O)C=S: 0.57, 1.74
- NC1=C(Br)SC(=C=O)NC1 → C=C(N)C(=S)Br.N=C=C=O: 2.03, 2.04
- C=NN1C(=O)CN=NC1=O → C=NN=C=O.C=NN=C=O: 0.82, 2.39